Calculated barriers (electronic energies, gas phase; relative to separate molecules; closed-shell steps only)

product, barrier (kcal/mol)

C#CC(=O)C=O.O=C=C(Cl)C=O
C#CC(O)(C=O)C(Cl)=C=O.[C-]#[O+]	40.3 ± 0.8
C#CC1(C=O)OC=C(Cl)O1.[C-]#[O+]	53.6 ± 0.9

---

CCC(NN)NOC
C=O.CCC(N)NN	62.1 ± 2.1  (loss of formaldehyde)
CCC(=N)NN.CO	64.8 ± 0.6  (loss of methanol)
CCC(=N)NOC.N	82.0 ± 0.6  (loss of ammonia)
CCC(NN)NCO	89.3 ± 2.1

---

NC1(CO)CNS1
N=C(CO)CNS	36.6 ± 0.6
C=N.NC(=S)CO	69.2 ± 2.1  (retro-[2+2] cycloaddition)
C=NS[C-]([NH3+])CO	75.6 ± 0.5

---

C=C1C(=C)[C@]2(C)[C@H](F)N12
C=C1C(=C)C(F)N=C1C	46.9 ± 0.6

---

CO/C(N)=N/C(C)=O
COC(=N)/N=C(/C)O	13.0 ± 0.6  ([1,5] hydrogen shift)
CC(=O)N(C)C(N)=O	52.7 ± 0.6  ([1,3] shift of a group)

---

CC(=O)N(C)C(=N)Br
Br.CC(=O)N(C)C#N	28.5 ± 0.6  (loss of hydrogen bromide)
C=C([O-])N(C)C(=[NH2+])Br	38.5 ± 0.6  ([1,5] hydrogen shift)
C/N=C(/C)O.N#CBr	60.7 ± 0.6
C=C(O)N(C)C(=N)Br	70.2 ± 0.6  ([1,3] hydrogen shift)
CN/C(Br)=N/C(C)=O	74.4 ± 0.6  ([1,3] shift of a group)
CBr.CC(=O)N=C=N	78.4 ± 0.7  (loss of bromomethane)
C=NC(=N)Br.CC=O	81.5 ± 0.6  (loss of acetaldehyde)

---

BC[C@]1(Br)OCC[C@](C)(F)S1
B/C=C1/OCCC(C)(F)S1.Br	19.4 ± 0.8  (loss of hydrogen bromide)
BCC1(Br)OCCC(=C)S1.F	54.0 ± 0.8  (loss of hydrogen fluoride)
B/C=C(\Br)OCCC(C)(F)S	62.2 ± 0.8
BCC(S)(Br)OC/C=C(/C)F	72.3 ± 0.8
BC[C@@](O)(Br)S[C@@](C)(F)C=C	74.0 ± 0.8

---

C/C=N\C(C)=C\PC
C=C/N=C(/C)CPC	43.5 ± 0.6  ([1,5] hydrogen shift)
CPC1CCN=C1C	73.9 ± 0.6